Calculated relative energies of isomers, kJ/mol (gas phase, electronic energies; best shapes found; from a machine-learned potential, ±3 kJ/mol)

isomer,energy
C[C@@H]1NN=C1[C@@H](C)C=N,0
C/N=C(/C)C1=NNC1C,12
C[C@@H]1NN=C1[C@]1(C)CN1,55
C/C=C(/N=N)C1(C)CN1,57
C=[NH+][C-](C)C1=NNC1C,97
C[C@@H]1N=[NH+][C-]1[C@]1(C)CN1,168